Easiest reactions found, calculated (electronic energies, gas phase; products apart; ±0.6 kcal/mol)

reaction, barrier, reaction energy (kcal/mol)
CC(O)(CN[SiH3])NCN >> C=NC(C)(O)CN[SiH3].N  53  +14
CC(O)(CN[SiH3])NCN >> C/C(CN[SiH3])=N\CN.O  58  +15
CC(O)(CN[SiH3])NCN >> C=C(CN[SiH3])NCN.O  58  +17
CC(O)(CN[SiH3])NCN >> C=N.CC(N)(O)CN[SiH3]  61  +19
CC(O)(CN[SiH3])NCN >> C.NCNC(=O)CN[SiH3]  79  -5